Lowest calculated barriers found (gas phase, electronic energies; reactants and products apart; closed-shell steps only; machine-learned potential)

**C=C1C=C(O)C1CC=O**

| product | barrier (kcal/mol) | reaction energy (kcal/mol) | kind |
|---|---|---|---|
| C=C1[C@@H]2C[C@@H](O)[C@H]1C2=O | 36.2 ± 0.4 | +1.3 ± 0.4 |  |
| C=C=C/C(O)=C/CC=O | 40.6 ± 0.4 | +9.7 ± 0.4 | ring opening |
| O[C@@]12C=C3C[C@@H](C[C@@H]31)O2 | 44.2 ± 0.4 | +28.8 ± 0.4 |  |
| C=C(C=C=O)CCC=O | 63.6 ± 0.4 | -8.5 ± 0.4 |  |
| C=C1[C@@H]2CCO[C@H]1C2=O | 71.5 ± 0.4 | +7.8 ± 0.4 |  |
| C=C/C=C(O)\C=C\C=O | 76.4 ± 0.4 | -6.6 ± 0.4 |  |
| CC1=CC(=O)C1CC=O | 79.8 ± 0.4 | -9.3 ± 0.4 | [1,5] hydrogen shift |

* * *

**CC(O)(P)OP**

| product | barrier (kcal/mol) | reaction energy (kcal/mol) | kind |
|---|---|---|---|
| CC(=O)P.OP | 42.3 ± 0.4 | +6.5 ± 0.4 |  |
| CC(O)=P.OP | 47.4 ± 0.4 | +10.8 ± 0.4 |  |
| CC(=P)OP.O | 55.5 ± 0.4 | +10.1 ± 0.4 | loss of water |
| C=C(O)P.OP | 56.1 ± 0.4 | +17.6 ± 0.4 |  |
| CC(=O)OP.P | 58.4 ± 0.5 | -4.5 ± 0.5 |  |
| C.O=C(P)OP | 84.0 ± 0.4 | -3.7 ± 0.4 | loss of methane |

* * *

**F.FC(F)(F)OCS**

| product | barrier (kcal/mol) | reaction energy (kcal/mol) | kind |
|---|---|---|---|
| FCS.OC(F)(F)F | 35.9 ± 0.6 | +1.0 ± 0.6 |  |
| FCOC(F)(F)F.S | 67.5 ± 0.6 | +4.0 ± 0.6 |  |
| FC(F)(F)F.OCS | 86.4 ± 0.6 | +1.5 ± 0.6 |  |

* * *

**[N-]=[N+]=NCc1ccc(F)cc1.c1cc[nH]c1**

| product | barrier (kcal/mol) | reaction energy (kcal/mol) | kind |
|---|---|---|---|
| Fc1ccc(CN2N=N[C@@H]3C=CN[C@@H]32)cc1 | 29.8 ± 1.1 | -7.5 ± 1.1 | [3+2] cycloaddition |

* * *

**CS(=O)(=O)CS.NN**

| product | barrier (kcal/mol) | reaction energy (kcal/mol) | kind |
|---|---|---|---|
| CS(=O)(O)(CS)NN | 54.7 ± 0.6 | +47.4 ± 0.6 | addition |
| CNN.O=S(O)CS | 69.7 ± 0.6 | +7.5 ± 0.6 |  |

* * *

**C/C=C(/OC#CBr)C(C)(N)O**

| product | barrier (kcal/mol) | reaction energy (kcal/mol) | kind |
|---|---|---|---|
| C/C=C(/OC#CBr)C(C)=O.N | 38.0 ± 0.8 | +5.9 ± 0.8 | loss of ammonia |
| CC#CC(C)(N)O.O=C=CBr | 38.4 ± 0.8 | -5.7 ± 0.8 |  |
| C/C=C(/OC#CBr)C(C)=N.O | 53.8 ± 0.8 | +10.1 ± 0.8 | loss of water |
| C=C[C@@]1([C@@](C)(N)O)O/C1=C\Br | 55.8 ± 0.8 | -21.8 ± 0.8 |  |

* * *

**C#C/C=C1/NCO1**

| product | barrier (kcal/mol) | reaction energy (kcal/mol) | kind |
|---|---|---|---|
| C#CC=C=N.C=O | 52.7 ± 2.1 | +15.8 ± 0.5 | retro-[2+2] cycloaddition |

* * *

**O=CO.SCC1CO1**

| product | barrier (kcal/mol) | reaction energy (kcal/mol) | kind |
|---|---|---|---|
| O=COCC(S)CO | 29.8 ± 0.6 | -25.4 ± 0.6 |  |
| OC(O)SCC1CO1 | 33.1 ± 0.6 | -0.3 ± 0.6 | addition |
| O=COCC(O)CS | 38.6 ± 0.6 | -28.0 ± 0.6 |  |
| O.O=CSCC1CO1 | 47.4 ± 0.6 | +2.8 ± 0.6 |  |